Lowest calculated barriers found (gas phase, electronic energies; products apart; ±0.7 kcal/mol)

From O=C(CCCO)CC(O)S
  C=C(O)CCCO.OC=S   Ea = 35.6 kcal/mol; ΔE = 21.7 kcal/mol
  O.O=C(CC=S)CCCO   Ea = 35.6 kcal/mol; ΔE = 15.5 kcal/mol
  C=C(O)CCCO.O=CS   Ea = 39.9 kcal/mol; ΔE = 20.8 kcal/mol
  O=CCC(=O)CCCO.S   Ea = 49.3 kcal/mol; ΔE = 15.1 kcal/mol
  OCCC/C(O)=C/C(O)S   Ea = 58.9 kcal/mol; ΔE = 10.0 kcal/mol
  C=C(O)CC(O)S.C=CO   Ea = 66.2 kcal/mol; ΔE = 34.0 kcal/mol
  CC(=O)CCCO.OC=S   Ea = 81.0 kcal/mol; ΔE = 9.9 kcal/mol


From O=C(CC(F)F)CC(O)Oc1ccccc1
  O=CCC(=O)CC(F)F.Oc1ccccc1   Ea = 49.2 kcal/mol; ΔE = 15.2 kcal/mol
  O=C(/C=C/O)CC(F)F.Oc1ccccc1   Ea = 64.1 kcal/mol; ΔE = 17.5 kcal/mol
  O.O=C(/C=C/Oc1ccccc1)CC(F)F   Ea = 65.9 kcal/mol; ΔE = 17.2 kcal/mol
  O[C@@H]1C/C(=C/C(F)F)O[C@@H]2C=CC=C[C@H]2O1   Ea = 77.3 kcal/mol; ΔE = 39.9 kcal/mol